Calculated reactions (gas phase, no zero-point energy; relative to separate molecules; closed-shell steps only; machine-learned potential)

**C#CC1(CN)CCC=N1**
* C=C=C1CCC=N1.C=N, activation energy 50.1 ± 0.6 kcal/mol
* C#CC1=NCCC1.C=N, activation energy 54.6 ± 0.6 kcal/mol
* C=C1N2C=CCC12CN, activation energy 56.2 ± 0.7 kcal/mol
* C#C.NCC1=NC=CC1, activation energy 57.4 ± 0.7 kcal/mol  (loss of acetylene)
* C#C[C-]1CCC=[NH+]1.C=N, activation energy 66.1 ± 0.7 kcal/mol
* C#CC1=NC=CC1.CN, activation energy 70.3 ± 2.1 kcal/mol  (loss of methylamine)
* C#CC1(CC)CNC=N1, activation energy 82.7 ± 0.6 kcal/mol

**CCN1[C@@H](Cl)O[SiH2][C@]1(C)NN**
* CCN(C(C)=N)C(Cl)O[SiH2]N, activation energy 34.9 ± 0.8 kcal/mol
* C=C.C[C@@]1(NN)N[C@@H](Cl)O[SiH2]1, activation energy 84.2 ± 0.8 kcal/mol  (loss of ethylene)

**C=COC(=O)F.CC1C=C1OO**
* C=CO[C@@H](F)O[C@@]1(OO)C=C1C, activation energy 45.1 ± 0.8 kcal/mol  (addition)

**C=C(F)S/C=C/C**
* C=C[C@@H]1S[C@@]1(C)F, activation energy 54.5 ± 0.5 kcal/mol
* C#CC.CC(F)=S, activation energy 55.2 ± 0.5 kcal/mol
* C#CS/C=C/C.F, activation energy 70.6 ± 0.5 kcal/mol  (loss of hydrogen fluoride)
* C#CF.CCC=S, activation energy 76.9 ± 0.5 kcal/mol

**CBCC1(C2C=C2)CO1**
* CB1CC=CC2(CO2)C1, activation energy 13.8 ± 0.7 kcal/mol
* C=C(CBC)OC1C=C1, activation energy 64.0 ± 0.7 kcal/mol

**C/C=C\N(F)C(C)Cl**
* C=C/C=N/C(C)Cl.F, activation energy 31.9 ± 0.6 kcal/mol  (loss of hydrogen fluoride)
* C[C@@H](Cl)N1[C@H](F)[C@@H]1C, activation energy 38.8 ± 2.1 kcal/mol
* C/C=C\N=C(\C)Cl.F, activation energy 41.0 ± 0.6 kcal/mol  (loss of hydrogen fluoride)
* C=CCl.CC/C=N/F, activation energy 54.5 ± 0.6 kcal/mol
* C=CCl.CC/C=N\F, activation energy 60.0 ± 0.6 kcal/mol
* CC=C=NC(C)Cl.F, activation energy 61.8 ± 0.6 kcal/mol  (loss of hydrogen fluoride)
* C/C=C\N(C)C(F)Cl, activation energy 74.2 ± 0.6 kcal/mol